Calculated reactions, lowest barriers found (gas phase, electronic energies; reactants and products apart; closed-shell steps only)

**C[C@H]1[C@H](O)[C@@H]1C(C)(C)N**

| product | barrier (kcal/mol) | reaction energy (kcal/mol) | kind |
|---|---|---|---|
| CCC(C=O)C(C)(C)N | 73.0 ± 0.6 | -13.4 ± 0.6 |  |

**BC=C.CCC#CN**

| product | barrier (kcal/mol) | reaction energy (kcal/mol) | kind |
|---|---|---|---|
| BCCC(=C=N)CC | 12.5 ± 0.6 | -33.6 ± 0.6 | addition |
| B[C@H]1C[C@]1([C]N)CC | 12.6 ± 0.6 | -4.2 ± 0.6 | [2+1] cycloaddition |

**BN(C)C#CCC**

| product | barrier (kcal/mol) | reaction energy (kcal/mol) | kind |
|---|---|---|---|
| [BH3-][N+](C)=C=C=CC | 76.7 ± 0.5 | 35.7 ± 0.6 | [1,5] hydrogen shift |
| BN(C)C#C.C=C | 112.8 ± 0.5 | 31.2 ± 0.5 | loss of ethylene |
| BN=C.C#CCC | 124.8 ± 2.1 | 23.2 ± 0.5 |  |